Easiest reactions found, calculated (gas phase, electronic energies; reactants and products apart; closed-shell steps only)

C/C=C/c1ccc(F)cc1.NO
→ CCC(ON)c1ccc(F)cc1: Ea = 48.3 ± 0.8 kcal/mol, reaction energy -15.1 ± 0.8 kcal/mol


CC=C=C=CCSS
→ CC=C=CC1CS1=S: Ea = 24.0 ± 0.6 kcal/mol, reaction energy 3.5 ± 0.6 kcal/mol
→ C=CC#CCCSS: Ea = 65.3 ± 0.6 kcal/mol, reaction energy -7.1 ± 0.6 kcal/mol


C/C(=C/CCl)CCl
→ C=C/C(C)=C\Cl.Cl: Ea = 48.8 ± 0.5 kcal/mol, reaction energy 14.1 ± 0.5 kcal/mol
→ C=C(C)/C=C\Cl.Cl: Ea = 52.5 ± 0.5 kcal/mol, reaction energy 16.6 ± 0.5 kcal/mol
→ C=CC(=C)CCl.Cl: Ea = 56.1 ± 0.5 kcal/mol, reaction energy 16.6 ± 0.5 kcal/mol
→ C[C@]1(Cl)C[C@H]1CCl: Ea = 62.2 ± 2.1 kcal/mol, reaction energy 5.7 ± 0.5 kcal/mol


C/C=C\C=O.c1cc[nH]c1
→ C[C@H]1C=CO[C@@H]2C=CN[C@H]12: Ea = 24.8 ± 0.7 kcal/mol, reaction energy -2.7 ± 0.7 kcal/mol
→ C[C@H]1C=CO[C@H]2C=CN[C@@H]12: Ea = 31.0 ± 0.7 kcal/mol, reaction energy -2.5 ± 0.7 kcal/mol
→ CC(/C=C\O)c1ccc[nH]1: Ea = 33.4 ± 0.7 kcal/mol, reaction energy -16.8 ± 0.7 kcal/mol
→ CC(/C=C\O)c1cc[nH]c1: Ea = 36.0 ± 0.7 kcal/mol, reaction energy -16.4 ± 0.7 kcal/mol
→ C=C/C=C\OC1C=CCN1: Ea = 41.1 ± 0.7 kcal/mol, reaction energy 15.8 ± 0.7 kcal/mol
→ C=C[C@H](C=O)[C@H]1C=CNC1: Ea = 44.5 ± 0.7 kcal/mol, reaction energy 5.2 ± 0.7 kcal/mol
→ CC[C@H](C=O)[C@@H]1C=CN=C1: Ea = 51.5 ± 0.7 kcal/mol, reaction energy -3.8 ± 0.7 kcal/mol


Cc1c(O)c[nH]c1BO
→ CC1=C(O)C=NC1BO: Ea = 50.3 ± 0.6 kcal/mol, reaction energy 16.2 ± 0.7 kcal/mol
→ CC1=C(O)CN=C1BO: Ea = 52.7 ± 0.6 kcal/mol, reaction energy 15.1 ± 0.7 kcal/mol
→ CC1=C(BO)NCC1=O: Ea = 71.5 ± 0.7 kcal/mol, reaction energy 5.4 ± 0.6 kcal/mol


Br.C=C/C=C\CC
→ CC/C=C\C(C)Br: Ea = 25.0 ± 0.6 kcal/mol, reaction energy -19.6 ± 0.5 kcal/mol
→ C/C=C/C(Br)CC: Ea = 29.3 ± 0.5 kcal/mol, reaction energy -21.2 ± 0.5 kcal/mol
→ C=CC(Br)CCC: Ea = 30.7 ± 0.6 kcal/mol, reaction energy -18.3 ± 0.5 kcal/mol
→ C=CCC(Br)CC: Ea = 31.9 ± 0.5 kcal/mol, reaction energy -18.8 ± 0.5 kcal/mol
→ CCC/C=C/CBr: Ea = 31.9 ± 0.5 kcal/mol, reaction energy -18.3 ± 0.5 kcal/mol


C=C=C(C=C)O[C@H](N)[C@H](C)Cl
→ C=CC(=O)C=C.CC(Cl)C=N: Ea = 44.4 ± 0.8 kcal/mol, reaction energy -7.0 ± 0.8 kcal/mol
→ C=CC#CC.CC(Cl)C(N)=O: Ea = 47.8 ± 0.8 kcal/mol, reaction energy -14.0 ± 0.8 kcal/mol
→ C#CC(=O)C=C.CC(Cl)CN: Ea = 64.1 ± 2.1 kcal/mol, reaction energy 11.4 ± 0.8 kcal/mol
→ C=CC1=CCN[C@H]([C@H](C)Cl)O1: Ea = 72.6 ± 0.8 kcal/mol, reaction energy -32.6 ± 0.8 kcal/mol


C/C=C\SC.C=CC=C
→ CS[C@H]1CC=CC[C@H]1C: Ea = 23.9 ± 0.6 kcal/mol, reaction energy -41.6 ± 0.6 kcal/mol
→ C=C[C@H](C)[C@H](C=C)SC: Ea = 41.1 ± 2.1 kcal/mol, reaction energy -17.7 ± 0.6 kcal/mol
→ C/C=C\CCS/C=C\C: Ea = 50.1 ± 2.1 kcal/mol, reaction energy -21.9 ± 0.6 kcal/mol